Isomers by computed energy, kJ/mol (gas phase, no zero-point energy; best shapes found)

| isomer | energy |
|---|---|
| C=N[C@@](O)(CC)[C@@H](S)N(C)C | 0 |
| CC/C(=N/CO)C(S)N(C)C | 20 ± 3 |
| C/C=C(/NCO)C(S)N(C)C | 25 ± 3 |

---

| isomer | energy |
|---|---|
| C=C=CC(=O)CC | 0 |
| CC#CC(=O)CC | 5 ± 1 |
| C=C=C=C(O)CC | 83 ± 1 |
| CC#CC1(O)CC1 | 98 ± 1 |

---

| isomer | energy |
|---|---|
| CC1CCOS(=O)(=O)O1 | 0 |
| CCC1COS(=O)(=O)O1 | 32 ± 3 |
| C/C=C/COS(=O)(=O)O | 58 ± 3 |
| C/C=C/C[OH+]S(=O)(=O)[O-] | 116 ± 3 |
| C/C=C1/COS1(=O)(O)O | 265 ± 3 |
| C/C=C/C1OS1(=O)(O)O | 303 ± 3 |

---

| isomer | energy |
|---|---|
| C=C/C(=C/Cl)C(=O)C(C)=O | 0 |
| C=C1OCC/C(=C/Cl)C1=O | 5 ± 3 |
| C=C/C(=C/Cl)C(=O)C(=C)O | 39 ± 3 |
| C=C=C(O)/C(=C\Cl)CC=O | 114 ± 3 |